[R]C=CC#N with hydrogen chloride (addition): calculated barriers against R (electronic energies, gas phase; relative to separate molecules; closed-shell steps only; lowest routes found; ±2 kJ/mol)

R = 4-aminophenyl: Cl.N#C/C=C/c1ccc(N)cc1 → N#CC(Cl)Cc1ccc(N)cc1

barrier relative to R = H, reaction energy (kJ/mol)
- 4-aminophenyl  15  -38
- dimethylphosphino  -2  -49
- 4-chlorophenyl  18  -42
- dimethylamino  42  -2
- H  0  -63
- silyl  -9  -52
- acetoxy  31  -47
- 4-fluorophenyl  13  -41
- cyclopropyl  11  -45
- methylthio  14  -39
- oxiranyl  13  -52
- cyclobutyl  8  -49
- 4-(trifluoromethyl)phenyl  15  -43
(R = H: 204 kJ/mol)